Calculated start, saddle point and product (electronic energies, gas phase; ±2 kJ/mol)

C=C(Cl)/C(N)=C/C=N → C=C(Cl)C(=N)/C=C\N ([1,5] hydrogen shift)

15
reactant, positions in Å
C 2.1 -0.1 1.3
C 1.1 0.7 0.9
Cl 1.1 2.4 1.4
C -0.1 0.3 0.1
N -1.3 0.9 0.6
C 0.0 -0.5 -0.9
C -1.0 -1.1 -1.7
N -2.3 -1.3 -1.3
H 2.9 0.3 1.8
H 2.0 -1.1 1.0
H -2.0 0.9 -0.1
H -1.2 1.7 1.1
H 1.1 -0.8 -1.2
H -0.8 -1.3 -2.7
H -2.4 -1.0 -0.4

15
transition state, 123 kJ/mol above the reactant
C 2.3 0.1 1.1
C 1.1 0.8 0.9
Cl 1.1 2.5 1.4
C -0.1 0.3 0.3
N -1.3 0.8 0.5
C 0.0 -0.8 -0.7
C -1.1 -1.0 -1.5
N -2.4 -0.6 -1.2
H 3.1 0.6 1.6
H 2.3 -0.9 0.8
H -2.0 0.4 -0.4
H -1.2 1.7 1.0
H 1.0 -1.1 -1.0
H -0.9 -1.5 -2.4
H -2.7 -1.0 -0.4

15
product, -36 kJ/mol relative to the reactant
C 2.4 0.3 0.9
C 1.3 1.0 0.8
Cl 1.2 2.6 1.5
C -0.0 0.5 0.3
N -1.2 1.1 0.6
C 0.0 -0.6 -0.6
C -1.1 -1.2 -1.1
N -2.4 -0.9 -0.9
H 3.3 0.7 1.3
H 2.4 -0.7 0.5
H -2.5 -0.1 -0.3
H -1.0 1.9 1.2
H 1.0 -1.0 -0.9
H -1.0 -2.1 -1.8
H -3.1 -1.4 -1.3

Bond lengths, start to saddle to product (Å; atoms in order): N5–H11 1.01, 1.26, 1.95; N8–H11 2.50, 1.34, 1.01